Easiest reactions found, calculated (gas phase, no zero-point energy; reactants and products apart; from a machine-learned potential, ±3 kJ/mol)

Reactant: CC/C(CO)=N/COC
Product: C=NC(CC)CO.C=O
Barrier: 208 kJ/mol
Reaction energy: 49 kJ/mol

* * *

Reactant: C/C=C(/C)SC.C=C(CS)OC
Product: CCC(C)(C/C(=C/S)OC)SC
Barrier: 165 kJ/mol
Reaction energy: -82 kJ/mol

* * *

Reactant: C=CSN1CO1.CCCP(C)O
Product: CCCP(C)OC(C)SN1CO1
Barrier: 210 kJ/mol
Reaction energy: -74 kJ/mol

* * *

Reactant: C=C=C(SC)C(CN)OC#N
Product: C=C(N=C=O)/C(=C/CN)SC
Barrier: 73 kJ/mol
Reaction energy: -166 kJ/mol

Reactant: C=C=C(SC)C(CN)OC#N
Product: C=S.CC#CC(CN)OC#N
Barrier: 195 kJ/mol
Reaction energy: 116 kJ/mol

Reactant: C=C=C(SC)C(CN)OC#N
Product: C=C/C(=C/OC#N)SC.C=N
Barrier: 213 kJ/mol
Reaction energy: 66 kJ/mol

Reactant: C=C=C(SC)C(CN)OC#N
Product: C=C=C(SC)C1CNC(=N)O1
Barrier: 245 kJ/mol
Reaction energy: -96 kJ/mol

* * *

Reactant: CC1CNON1C(=O)O
Product: CC(CN=O)N=C(O)O
Barrier: 87 kJ/mol
Reaction energy: -19 kJ/mol

Reactant: CC1CNON1C(=O)O
Product: CC1CNON1.O=C=O
Barrier: 171 kJ/mol
Reaction energy: -9 kJ/mol

* * *

Reactant: C/C(O)=C(/C=O)C(C)F
Product: CC(=O)/C(=C\O)C(C)F
Barrier: 11 kJ/mol
Reaction energy: -6 kJ/mol

Reactant: C/C(O)=C(/C=O)C(C)F
Product: C=C(O)/C(C=O)=C\C.F
Barrier: 225 kJ/mol
Reaction energy: 103 kJ/mol

Reactant: C/C(O)=C(/C=O)C(C)F
Product: C=C/C(C=O)=C(\C)O.F
Barrier: 232 kJ/mol
Reaction energy: 56 kJ/mol